Isomers by computed energy, kcal/mol (electronic energies, gas phase; best shapes found; machine-learned potential)

C=CCC([O-])C1CC1 < C=C[CH-]C(O)C1CC1 < C=CCC1[CH-]CCO1 < [CH-]=CCC(O)C1CC1 < C=[C-]CC(O)C1CC1 < C=CC[C@@H](O)[C@H]1[CH-]C1 < [CH-]1COC(C2CC2)C1 < C=CC[C@@H]1O[C@H]1C[CH2-]
0, 9 ± 1, 18 ± 1, 21 ± 1, 22 ± 1, 24 ± 1, 26 ± 1, 45 ± 2

C=CCSC(C)C[SiH2]C < C=CCSCC(C)[SiH2]C < C=CC[S+](CCC)[SiH2][CH2-]
0, 1 ± 1, 45 ± 1

C=CCC(O)/C=C(/[O-])O < C=CCC([O-])CC(=O)O < C=C[CH-]C(O)CC(=O)O < C=[C-]CC(O)CC(=O)O < O=C(O)CC1C[CH-]CO1 < C=CC[C-](O)CC(=O)O
0, 4 ± 1, 14 ± 1, 27 ± 1, 30 ± 1, 38 ± 1

Nc1ccc(C(Cl)CC[SiH3])cc1 < NC1=CCC2=C[C@@H]1[SiH2]CC[C@H]2Cl < N=C1C=CC(C(Cl)CC[SiH3])=CC1
0, 26 ± 1, 27 ± 1

C=C1CCNC1CCC < C=C(/C=C/CC)CCN < CC/C=C/[C@@]1(C)C[C@H]1N < CCC1C=C(CCN)C1
0, 7 ± 1, 14 ± 1, 17 ± 1

CC(Cl)CC(N)=O < CCC(Cl)C(N)=O < CC(CCl)C(N)=O < CCC(Cl)C(=N)O < CC/C(Cl)=C(/N)O < N[C@@]1(O)CC[C@H]1Cl
0, 1 ± 1, 2 ± 1, 14 ± 1, 25 ± 1, 28 ± 1